Calculated reaction energies (gas phase, electronic energies; reactants and products apart)

Reactant: CC/N=C1\OC1/N=N\C
Product: CC/N=C(\[O-])C=[N+]=NC
Reaction energy: 11 ± 3 kJ/mol

Reactant: CC/N=C1\OC1/N=N\C
Product: C/N=N\C=O.[C-]#[N+]CC
Reaction energy: -14 ± 3 kJ/mol

Reactant: C=C(F)C(=S)C1=NOO1
Product: C=C(F)[C-]1[S+]2OC12N=O
Reaction energy: -96 ± 3 kJ/mol

Reactant: C=C(F)C(=S)C1=NOO1
Product: C=C(F)C(=S)C(=O)N=O
Reaction energy: -178 ± 9 kJ/mol

Reactant: C=C(F)C(=S)C1=NOO1
Product: O=[O+]C1=NCC(F)=C1[S-]
Reaction energy: 1 ± 9 kJ/mol

Reactant: C/C=C\CC(=O)C#N
Product: C=C[C@H]1C[C@]1(O)C#N
Reaction energy: 66 ± 2 kJ/mol

Reactant: C/C=C\CC(=O)C#N
Product: C=CC(C)N=C=C=O
Reaction energy: 193 ± 2 kJ/mol

Reactant: C/C=C\CC(=O)C#N
Product: C=CC/C=C(\O)C#N
Reaction energy: 27 ± 2 kJ/mol

Reactant: C/C=C\CC(=O)C#N
Product: C=CC=C.N#CC=O
Reaction energy: 126 ± 2 kJ/mol

Reactant: C/C=C\CC(=O)C#N
Product: C=CC1CC(=O)C=N1
Reaction energy: -3 ± 2 kJ/mol

Reactant: C/C=C\CC(=O)C#N
Product: C[C@H]1C=C[C@@H](C#N)O1
Reaction energy: -3 ± 2 kJ/mol

Reactant: NCC[C@H](OCO)[C@H](Cl)Br
Product: C=O.NCC[C@H](O)[C@H](Cl)Br
Reaction energy: 71 ± 3 kJ/mol

Reactant: NCC[C@H](OCO)[C@H](Cl)Br
Product: Br.NCC/C(=C\Cl)OCO
Reaction energy: 79 ± 3 kJ/mol

Reactant: NCC[C@H](OCO)[C@H](Cl)Br
Product: Cl.NCC/C(=C/Br)OCO
Reaction energy: 77 ± 3 kJ/mol

Reactant: NCC[C@H](OCO)[C@H](Cl)Br
Product: C=C[C@H](OCO)[C@H](Cl)Br.N
Reaction energy: 74 ± 3 kJ/mol

Reactant: NCC[C@H](OCO)[C@H](Cl)Br
Product: NCC[C@@H](Br)[C@@H](Cl)OCO
Reaction energy: -12 ± 3 kJ/mol

Reactant: NCC[C@H](OCO)[C@H](Cl)Br
Product: NCC/C=C(\Cl)Br.OCO
Reaction energy: 77 ± 3 kJ/mol

Reactant: NCC[C@H](OCO)[C@H](Cl)Br
Product: C=N.C[C@H](OCO)[C@H](Cl)Br
Reaction energy: 93 ± 3 kJ/mol

Reactant: F[C@H]1C[C@H]1CP.O=C(F)F
Product: O=C(F)[PH2](F)CC1CC1F
Reaction energy: -45 ± 3 kJ/mol

Reactant: F[C@H]1C[C@H]1CP.O=C(F)F
Product: OC(F)(F)PC[C@@H]1C[C@@H]1F
Reaction energy: -38 ± 3 kJ/mol

Reactant: F[C@H]1C[C@H]1CP.O=C(F)F
Product: FC(F)OPC[C@@H]1C[C@@H]1F
Reaction energy: -73 ± 3 kJ/mol

Reactant: F[C@H]1C[C@H]1CP.O=C(F)F
Product: O=C(F)[C@H](F)[C@@H](CF)CP
Reaction energy: -106 ± 3 kJ/mol

Reactant: F[C@H]1C[C@H]1CP.O=C(F)F
Product: FPC[C@@H]1C[C@@H]1F.O=CF
Reaction energy: -66 ± 3 kJ/mol

Reactant: F[C@H]1C[C@H]1CP.O=C(F)F
Product: F.O=C(F)PC[C@@H]1C[C@@H]1F
Reaction energy: -37 ± 3 kJ/mol

Reactant: CC(Cl)=C=O.CN(O)C(F)Cl
Product: C/C(Cl)=C(\O)ON(C)C(F)Cl
Reaction energy: -81 ± 3 kJ/mol